Isomers by computed energy, kcal/mol (gas phase, no zero-point energy; best shapes found; from a machine-learned potential, ±0.7 kcal/mol)

| isomer | energy |
|---|---|
| [NH2+]=C[N+](=O)[O-] | 0 |
| N=C[N+](=O)O | 7 |
| [NH2+]=C=[N+]([O-])O | 29 |

| isomer | energy |
|---|---|
| O=C/C(S)=C(/S)P(F)OCO | 0 |
| O/C=C(\S)C(=S)P(F)OCO | 5 |
| OCOP(F)/C(S)=C1/SC1O | 15 |
| OCOP(F)[C@@]1(S)C(=S)[C@@H]1O | 32 |

| isomer | energy |
|---|---|
| ClC1C=C2CCNC2=NO1 | 0 |
| ClC1=C2CCNC2=NOC1 | 4 |
| ClC1=C2CCN=C2NOC1 | 5 |
| ClC1=CONC2=C1CCN2 | 20 |
| C=C(Cl)C1=C(N=O)NCC1 | 28 |

| isomer | energy |
|---|---|
| C[NH+]1CCC(O)/C1=C(/[O-])F | 0 |
| CN1CCC(O)/C1=C(/O)F | 1 |
| CCN(C)/C(C=O)=C(\O)F | 2 |
| CN(/C=C(\O)F)CCC=O | 9 |